Isomers, calculated energies in kcal/mol (gas phase, no zero-point energy; best shapes found; ±0.6 kcal/mol)

C=NC(=O)/C=C/COC  0.0
C/N=C1\C=C(COC)O1  25.9
C=NC1=CC(COC)O1  27.2
C/N=C1\O[C@H]2[C@@H](OC)[C@@H]12  30.2

C=C1C=PS1  0.0
P=C1CC1=S  44.7
C1C2=C1SP2  61.5